[3,3] sigmatropic shift, calculated (electronic energies, gas phase; closed-shell steps only)

reaction energy, barrier in kJ/mol
C=NC(Cl)(CC)OC(C)=S → CC/C(Cl)=N/CSC(C)=O: -86 ± 3, 65 ± 3
C=COC(N=C)OP → O=CCC/N=C/OP: -94 ± 2, 107 ± 2
C=N[C@H]1N[C@H]2CC(=C)[C@@H]12 → C1=C2CC/N=C\NC1C2: -24 ± 3, 108 ± 3
C=N[C@H]1N[C@H]2CC(=C)[C@@H]12 → C1=C2CC/N=C/NC1C2: 39 ± 3, 137 ± 3
C#CCC(C)C1=CCC1 → C=C=CC1CC/C1=C\C: -15 ± 2, 143 ± 2
C=C=C=CN(CCN)N=C=O → C=C=C(/C=N/CCN)OC#N: -34 ± 3, 143 ± 3
C=C(C)/C=N/C1(C)CC(=C)O1 → C=C(C)C1CC(=O)CC(C)=N1: -119 ± 3, 147 ± 3
C/C=N\CC/C=C\N → C=C[C@H](N)[C@@H](C)N=C: 25 ± 2, 165 ± 2
C=C(F)NCC=N → C=CNCC(=N)F: -26 ± 2, 169 ± 2
C=CCC(ON)C(=C)O → C=CCC/C(O)=C\ON: 20 ± 3, 193 ± 3
C=CCC(C)/C=N/N → C=CCN(N)/C=C\C: 69 ± 2, 203 ± 2
C=C1OSC(=O)OC1=O → O=C=C1COC(=O)SO1: 102 ± 3, 265 ± 3